Easiest calculated reactions found for N#CCC1CCC1, by partner (electronic energies, gas phase; relative to separate molecules; closed-shell steps only; machine-learned potential)

| partner | products | barrier (kcal/mol) | reaction energy (kcal/mol) |
|---|---|---|---|
| formonitrile oxide | c1noc(CC2CCC2)n1 | 15.3 ± 0.7 | -52.7 ± 0.7 |
| nitrone | CN1CN=C(CC2CCC2)O1 | 16.1 ± 0.8 | -22.5 ± 0.8 |
| hydroxyborane | OB/N=C/CC1CCC1 | 20.9 ± 0.6 | -27.4 ± 0.6 |
| hydrogen bromide | N=C(Br)CC1CCC1 | 31.0 ± 0.6 | -2.5 ± 0.6 |
| furan | C1=C[C@H]2O[C@@H]1N=C2CC1CCC1 | 41.2 ± 0.8 | 16.4 ± 0.8 |
| pyridine | C1=C[C@H]2N=C[C@@H]1N=C2CC1CCC1 | 42.7 ± 0.9 | 17.9 ± 0.9 |
| 1,3-butadiene | C/C=C\CC(C#N)C1CCC1 | 49.7 ± 2.1 | -21.8 ± 0.8 |
| methanol | COC(=N)CC1CCC1 | 52.2 ± 0.6 | -11.6 ± 0.6 |
| silane | [SiH3]/N=C/CC1CCC1 | 52.4 ± 0.6 | -17.6 ± 0.6 |
| ammonia | N=C(N)CC1CCC1 | 58.1 ± 0.6 | -7.6 ± 0.6 |